Calculated barriers (electronic energies, gas phase; relative to separate molecules; ±0.7 kcal/mol)

Reactions of O=C(O)CS.c1cc[nH]c1

| product | barrier (kcal/mol) |
|---|---|
| C1=CCN=C1.O=C(O)CS | 19 |
| O=C(O)CSC1C=CCN1 | 33 |
| OC(O)(CS)n1cccc1 | 52 |